Calculated reactions, lowest barriers found (electronic energies, gas phase; relative to separate molecules; ±0.4 kcal/mol)

Reactant: C#CCC(=O)O.O=CO
Product: O=CO/C=C/CC(=O)O
Barrier: 32.6 kcal/mol
Reaction energy: -28.4 kcal/mol

Reactant: C#CCC(=O)O.O=CO
Product: O=C(O)C=C=CC(O)O
Barrier: 36.4 kcal/mol
Reaction energy: -4.4 kcal/mol

Reactant: C#CCC(=O)O.O=CO
Product: C=C(CC(=O)O)OC=O
Barrier: 51.6 kcal/mol
Reaction energy: -27.6 kcal/mol